Isomers by computed energy, kcal/mol (electronic energies, gas phase; best shapes found; machine-learned potential, ±0.7 kcal/mol)

CC[C@]12CN(S[C@@H]1C)[C@@H]2N < C/C=C(\CC)CN(S)C=N < C/C=C(/CC)CN(S)C=N < C=CC(C=N)(CC)CNS < C=C[C@]1(CC)CN(S)[C@@H]1N < CC[C@@]12CN(S)[C@@H]1N[C@H]2C
0.0, 1.5, 2.0, 8.4, 11.9, 20.0